Calculated relative energies of isomers, kcal/mol (electronic energies, gas phase; best shapes found; ±0.7 kcal/mol)

[SiH3][C@]1(S)CNC[C@@H]1PS < CNCC(PS)C([SiH3])=S < C=NCC([SiH3])(S)CPS
0.0, 12.8, 13.6

C[C@]1(O)CCCN[C@H]1C=N < CC(=O)CCC/N=C/CN < C[C@]12CCCN[C@H]1CNO2 < C=C1CCCNC1CNO < CC1CCC/N=C\CNO1 < CC1CCC/N=C/CNO1 < CC12CCCN[C-]1C[NH2+]O2
0.0, 9.7, 31.7, 45.8, 49.6, 57.0, 106.7